Easiest reactions found, calculated (gas phase, no zero-point energy; reactants and products apart; closed-shell steps only; machine-learned potential)

**C=C[SiH2]C.Cc1nc(F)no1**

| product | barrier (kcal/mol) | reaction energy (kcal/mol) |
|---|---|---|
| C[SiH2][C@@H]1CN2O[C@@]1(C)N=C2F | 28.7 ± 0.8 | 1.1 ± 0.8 |
| C=C[Si@@H](C)N1O[C@H](C)N=C1F | 38.5 ± 0.8 | -12.9 ± 0.8 |
| C/[SiH]=C/CN1C(F)=NOC1C | 55.2 ± 0.8 | 29.9 ± 0.8 |
| C[SiH2]/C=C/C1(C)N=C(F)NO1 | 55.6 ± 0.8 | 6.1 ± 0.8 |

**C#CC(C)(O)CS**

| product | barrier (kcal/mol) | reaction energy (kcal/mol) |
|---|---|---|
| C=C=C(C)O.C=S | 43.5 ± 0.5 | 27.5 ± 0.5 |
| C=C1OC1(C)CS | 78.4 ± 0.5 | 2.5 ± 0.5 |
| C#CC(C)=O.CS | 92.1 ± 0.5 | 15.0 ± 0.5 |

**CC#C/C=C\N.OC1=CNC1Br**

| product | barrier (kcal/mol) | reaction energy (kcal/mol) |
|---|---|---|
| CC1=C=C[C@@H](N)[C@H]2N[C@@H](Br)[C@@]12O | 28.9 ± 0.8 | -19.9 ± 0.8 |

**CC1=C(F)C(=N)SC1**

| product | barrier (kcal/mol) | reaction energy (kcal/mol) |
|---|---|---|
| CC1C=[S+]C([NH-])=C1F | 66.6 ± 0.6 | 59.1 ± 2.1 |
| C/C(CS)=C(\F)C#N | 78.0 ± 0.6 | 11.4 ± 0.6 |
| C/C(=C/S)C(F)=C=N | 82.3 ± 0.6 | 41.3 ± 0.6 |
| C=C1CSC(N)=C1F | 95.7 ± 0.6 | 9.7 ± 0.6 |
| Cc1csc(N)c1F | 97.3 ± 0.6 | -3.5 ± 0.6 |
| C/C(=C\F)CSC#N | 109.9 ± 0.6 | 13.5 ± 0.6 |